Lowest calculated barriers found (gas phase, electronic energies; products apart; closed-shell steps only; machine-learned potential)

product, reaction energy, barrier (kJ/mol)

FCON=C=C1CN1
N#CC1CN1.O=CF	-304 ± 2	54 ± 2


C[C@@H]1C[C@@](C)(N)CC[C@H]1S
CC1=C[C@@H](C)[C@H](S)CC1.N	63 ± 3	318 ± 3  (loss of ammonia)
C=C1CC[C@@H](S)[C@H](C)C1.N	70 ± 3	331 ± 3  (loss of ammonia)
CCCC(C)(N)CCC=S	97 ± 3	334 ± 3
CC[C@](C)(N)C[C@@H](C)C=S	93 ± 3	341 ± 3
CC(=N)CCC(S)C(C)C	62 ± 3	421 ± 3
C/C(N)=C/CC(S)C(C)C	71 ± 3	454 ± 9


C=C(CC)C(C)F
C=CC(=C)CC.F	51 ± 2	244 ± 2  (loss of hydrogen fluoride)
CC/C(C)=C(/C)F	-9 ± 2	330 ± 2  ([1,3] hydrogen shift)
C=C.C=CC(C)F	118 ± 2	345 ± 9  (loss of ethylene)
CC(F)C1(C)CC1	18 ± 2	353 ± 9
C#CC(C)F.CC	164 ± 2	480 ± 2  (loss of ethane)


CCON1CN=CC1=O
CC=O.OC1=NCN=C1	-101 ± 3	185 ± 3  (loss of acetaldehyde)
CCOn1c[nH+]cc1[O-]	43 ± 3	214 ± 3  ([1,2] hydrogen shift)
C=C.O=C1C=NCN1O	87 ± 3	258 ± 3  (loss of ethylene)
CCON1CN=C=C1O	261 ± 3	338 ± 3  ([1,3] hydrogen shift)